Lowest calculated barriers found (gas phase, no zero-point energy; products apart; closed-shell steps only; ±3 kJ/mol)

Start: N#C[C@](F)(Cl)[C@@]1(CN)NC1=O

| product | barrier (kJ/mol) | reaction energy (kJ/mol) | kind |
|---|---|---|---|
| C=N.N#CC(F)(Cl)C(N)=C=O | 233 | 77 |  |
| N#CC(F)(Cl)C(=O)C(=N)CN | 235 | -41 |  |
| N#C[C@](F)(Cl)[C@H](CN)N=C=O | 247 | -140 |  |
| N=C=C(F)Cl.NCC1=NC1=O | 257 | 231 |  |
| N=C1NC[C@@]2(NC2=O)[C@@]1(F)Cl | 258 | -52 |  |
| N#C[C@](F)(Cl)[C@@]1(CN)N=C1O | 317 | 33 | [1,3] hydrogen shift |